Substituent effects on [R]C1=CCC1 with formic acid (addition), computed (gas phase, electronic energies; relative to separate molecules; closed-shell steps only; lowest routes found; from a machine-learned potential, ±2 kJ/mol)

R = propargyl: C#CCC1=CCC1.O=CO → C#CCC1=CCC1OCO

| R | barrier (kJ/mol) | reaction energy (kJ/mol) |
|---|---|---|
| ethynyl | 230 | 39 |
| bromo | 237 | 41 |
| propargyl | 240 | 35 |
| cyano | 241 | 40 |
| methylsulfinyl | 245 | 28 |